Computed barriers and reaction energies (electronic energies, gas phase; relative to separate molecules; ±3 kJ/mol)

CC1=[CH:2][CH:3]1SN.CC[N:1]=O>>CC/[N+:1]([O-])=[CH:2]/C(C)=[CH:3]/SN
broken C2–C3; formed N1–C2
Ea = 69 kJ/mol, ΔE -271 kJ/mol

CC[N:1]=[O:2].NSC1C([CH3:3])=[CH:4]1>>CC[NH:1][O:2][C@H:4]1C(=[CH2:3])[C@@H]1SN
broken C3–H5; formed N1–H5, O2–C4
Ea = 112 kJ/mol, ΔE -110 kJ/mol